Computed reactions and their energies (gas phase, electronic energies; reactants and products apart; closed-shell steps only)

C=C=C(OC)C(C)(C)C
  C=C[C-]([O+]=C)C(C)(C)C   ΔE 31.6 ± 2.0 kcal/mol
  C=O.CC#CC(C)(C)C   ΔE 9.5 ± 0.4 kcal/mol
  C=CC1(OC)CC1(C)C   ΔE -2.1 ± 0.4 kcal/mol
  C=C(C)C.CC#COC   ΔE 33.0 ± 0.4 kcal/mol
  C=C(C)C(=O)C(C)(C)C   ΔE -33.4 ± 0.4 kcal/mol
  COC1=CCCC1(C)C   ΔE -31.0 ± 0.4 kcal/mol

* * *

CC1([SiH3])C=C1.NC1=CN=C=C1
  CC1([SiH2]C2C=C(N)C=N2)C=C1   ΔE -93.2 ± 2.1 kcal/mol
  C[C@]1([SiH3])[C@H]2[C@@H]1[C@@]21C=C(N)C=N1   ΔE -92.6 ± 2.2 kcal/mol
  CC1([SiH2]C2=NCC(N)=C2)C=C1   ΔE -91.6 ± 2.1 kcal/mol

* * *

CC(C)[C@@H]1SC[C@@H](C)NC1=O
  C=CC.CC1CSC=C(O)N1   ΔE 46.2 ± 0.8 kcal/mol
  CC(C)NC(=O)C(=S)C(C)C   ΔE 9.9 ± 0.8 kcal/mol
  CC(C)CC(=O)NC(C)C=S   ΔE 15.2 ± 0.8 kcal/mol
  CC(=N)CSC(C=O)C(C)C   ΔE 26.1 ± 0.8 kcal/mol